Calculated relative energies of isomers, kcal/mol (gas phase, no zero-point energy; best shapes found; machine-learned potential, ±0.6 kcal/mol)

| isomer | energy |
|---|---|
| CC[C@](C)(C#N)[C@@H](C)O | 0 |
| CC[C@]1(C)C(=N)O[C@@H]1C | 11 |
| C[C@@H](O)[C@]1(C)CCC1=N | 21 |
| C[C@@H](O)[C@@]1(C)[C]NCC1 | 40 |

| isomer | energy |
|---|---|
| C=C(Cl)C(N)F | 0 |
| NC/C(Cl)=C/F | 9 |
| N[C@H]1C[C@@]1(F)Cl | 18 |

| isomer | energy |
|---|---|
| C/C=C(\C)SC(=N)CC=O | 0 |
| C=C(/N=C/O)S/C(C)=C/C | 4 |
| C=C(/N=C\O)S/C(C)=C/C | 5 |
| C/C=C(\C)SC1=NC(O)C1 | 15 |

| isomer | energy |
|---|---|
| NC(=O)C(N)OCC=O | 0 |
| NC1=C(N)OC(O)CO1 | 15 |
| N/C(O)=C(\N)OCC=O | 23 |
| N=C=C(N)OC(O)CO | 46 |
| N=C=C(N)OCC(O)O | 46 |

| isomer | energy |
|---|---|
| O=CC1BSCN1 | 0 |
| O/C=C1\BSCN1 | 4 |
| N=CSB/C=C\O | 11 |
| C=[NH+]C(B[S-])C=O | 26 |
| [O+]#CC1[BH2-]SCN1 | 37 |

| isomer | energy |
|---|---|
| O=C(F)C1=CNC[C@H](Br)[C@H]1S | 0 |
| O/C(F)=C1/C=NC[C@H](Br)[C@H]1S | 24 |
| C=N/C=C(/C(=O)F)C(S)CBr | 31 |
| O=C(F)[C@@H]1C=[NH+]C[C@H](Br)[C@H]1[S-] | 37 |
| O=C(F)C1=C[NH2+]C[C-](Br)C1S | 82 |